Computed activation energies (gas phase, no zero-point energy; relative to separate molecules; closed-shell steps only; from a machine-learned potential)

{
 "reactant": "COB1C(N)=C(C)OC1(O)F",
 "reactions_kcal_mol": [
  {
   "product": "CO[B-]1(O)C(F)=[O+]C(C)=C1N",
   "barrier": 24.6,
   "error": 0.8,
   "type": "[1,2] shift of a group"
  },
  {
   "product": "COB(C(=O)F)/C(N)=C(/C)O",
   "barrier": 42.2,
   "error": 0.8
  },
  {
   "product": "COB(C(=O)F)C(N)C(C)=O",
   "barrier": 49.1,
   "error": 0.8
  },
  {
   "product": "CO[B-]1=C(N)C(C)(O)[O+]=C1F",
   "barrier": 84.8,
   "error": 0.8
  },
  {
   "product": "COB1C(=N)[C@@H](C)O[C@@]1(O)F",
   "barrier": 85.8,
   "error": 0.8,
   "type": "[1,3] hydrogen shift"
  }
 ]
}

{
 "reactant": "CN(C)C(C)(O)N=C=O",
 "reactions_kcal_mol": [
  {
   "product": "CC(=O)N(C)C.N=C=O",
   "barrier": 14.8,
   "error": 0.7,
   "type": "loss of isocyanic acid"
  },
  {
   "product": "CC(=O)N=C=O.CNC",
   "barrier": 34.3,
   "error": 0.6,
   "type": "loss of dimethylamine"
  },
  {
   "product": "C.CN(C)C(=O)N=C=O",
   "barrier": 73.0,
   "error": 0.7,
   "type": "loss of methane"
  }
 ]
}

{
 "reactant": "C[C@@]1(CS)CC[C@@H]1O",
 "reactions_kcal_mol": [
  {
   "product": "C=C(C)CS.C=CO",
   "barrier": 71.2,
   "error": 2.1,
   "type": "retro-[2+2] cycloaddition"
  },
  {
   "product": "CC1(CS)C=CC1.O",
   "barrier": 74.9,
   "error": 0.6,
   "type": "loss of water"
  },
  {
   "product": "CCC(C)(C=O)CS",
   "barrier": 76.9,
   "error": 0.6
  },
  {
   "product": "CC(CS)CCC=O",
   "barrier": 77.3,
   "error": 0.6
  },
  {
   "product": "C=S.C[C@H]1CC[C@@H]1O",
   "barrier": 80.4,
   "error": 0.6
  }
 ]
}

{
 "reactant": "C=C=NC(C)OC(C)=O",
 "reactions_kcal_mol": [
  {
   "product": "C=C(/N=C/C)OC(C)=O",
   "barrier": 28.2,
   "error": 0.6,
   "type": "[3,3] sigmatropic shift"
  },
  {
   "product": "CC(=O)CC#N.CC=O",
   "barrier": 36.0,
   "error": 0.6,
   "type": "loss of acetaldehyde"
  },
  {
   "product": "C=COC(C)=O.CC#N",
   "barrier": 40.6,
   "error": 0.6
  },
  {
   "product": "C=C=NC=C.CC(=O)O",
   "barrier": 49.4,
   "error": 0.6,
   "type": "loss of acetic acid"
  },
  {
   "product": "C#C/N=C/C.CC(=O)O",
   "barrier": 70.9,
   "error": 0.6,
   "type": "loss of acetic acid"
  },
  {
   "product": "C=C=NC(C)OC(=C)O",
   "barrier": 74.5,
   "error": 0.6,
   "type": "[1,3] hydrogen shift"
  }
 ]
}

{
 "reactant": "O=C(O)C/C=C/S",
 "reactions_kcal_mol": [
  {
   "product": "C=CCS.O=C=O",
   "barrier": 47.4,
   "error": 0.5,
   "type": "loss of carbon dioxide"
  },
  {
   "product": "O=C(O)CCC=S",
   "barrier": 58.4,
   "error": 0.5,
   "type": "[1,3] hydrogen shift"
  },
  {
   "product": "O=C1CCC(S)O1",
   "barrier": 63.0,
   "error": 0.5
  },
  {
   "product": "O=C(O)CC[C]S",
   "barrier": 63.0,
   "error": 0.5
  },
  {
   "product": "OC(O)=C/C=C/S",
   "barrier": 71.0,
   "error": 0.5,
   "type": "[1,3] hydrogen shift"
  },
  {
   "product": "O[C@@H]1C=C[C@H](S)O1",
   "barrier": 75.4,
   "error": 0.5
  },
  {
   "product": "C/C=C/S.O=C=O",
   "barrier": 75.5,
   "error": 0.5,
   "type": "loss of carbon dioxide"
  },
  {
   "product": "O[C@@H]1C=C[C@@H](S)O1",
   "barrier": 83.2,
   "error": 2.1
  }
 ]
}

{
 "reactant": "SSCBr",
 "reactions_kcal_mol": [
  {
   "product": "S.S=CBr",
   "barrier": 71.4,
   "error": 0.3,
   "type": "loss of hydrogen sulfide"
  }
 ]
}

{
 "reactant": "CCN1BCC=C(Cl)C1",
 "reactions_kcal_mol": [
  {
   "product": "B=NCC.C=CC(=C)Cl",
   "barrier": 66.1,
   "error": 0.6,
   "type": "retro-[4+2] cycloaddition"
  },
  {
   "product": "CC[NH+]1[BH-]=CC=C(Cl)C1",
   "barrier": 73.5,
   "error": 0.6
  },
  {
   "product": "CCN1BCC=C=C1.Cl",
   "barrier": 90.6,
   "error": 0.6,
   "type": "loss of hydrogen chloride"
  },
  {
   "product": "CCN1BCC#CC1.Cl",
   "barrier": 93.5,
   "error": 0.7,
   "type": "loss of hydrogen chloride"
  },
  {
   "product": "CCN1CC(Cl)=CB1C",
   "barrier": 131.9,
   "error": 0.6
  }
 ]
}

{
 "reactant": "CCCC(C)=C=S",
 "reactions_kcal_mol": [
  {
   "product": "CC1=C(S)CCC1",
   "barrier": 51.2,
   "error": 0.5
  },
  {
   "product": "C=CC.CC#CS",
   "barrier": 56.9,
   "error": 0.5,
   "type": "loss of propene"
  },
  {
   "product": "CCC1C(C)=C1S",
   "barrier": 76.0,
   "error": 0.5
  },
  {
   "product": "CCCC1=C(S)C1",
   "barrier": 78.3,
   "error": 0.5
  }
 ]
}

{
 "reactant": "C1=NCCO1.O=C=NC(F)Br",
 "reactions_kcal_mol": [
  {
   "product": "[O-]/C(=N\\C(F)Br)[N+]1=COCC1",
   "barrier": 5.5,
   "error": 0.8,
   "type": "addition"
  },
  {
   "product": "O=C(/N=C(\\F)Br)N1CCOC1",
   "barrier": 33.8,
   "error": 0.8,
   "type": "addition"
  },
  {
   "product": "O=C1OCCN=CN1C(F)Br",
   "barrier": 41.0,
   "error": 0.8
  },
  {
   "product": "O=C(/N=C(\\F)Br)C1NCCO1",
   "barrier": 49.3,
   "error": 0.8,
   "type": "addition"
  },
  {
   "product": "O=CN([C@@H]1N=CCO1)[C@@H](F)Br",
   "barrier": 55.5,
   "error": 0.8,
   "type": "addition"
  }
 ]
}

{
 "reactant": "CC(C=O)CCP",
 "reactions_kcal_mol": [
  {
   "product": "C/C=C/O.C=CP",
   "barrier": 57.2,
   "error": 0.5
  },
  {
   "product": "C[C@@H]1CCP[C@H]1O",
   "barrier": 62.1,
   "error": 0.5
  },
  {
   "product": "C[C@@H]1CCP[C@@H]1O",
   "barrier": 62.8,
   "error": 0.5
  },
  {
   "product": "C/C(=C/O)CCP",
   "barrier": 73.4,
   "error": 0.5,
   "type": "[1,3] hydrogen shift"
  },
  {
   "product": "C=CCCP.C=O",
   "barrier": 81.5,
   "error": 0.5,
   "type": "loss of formaldehyde"
  },
  {
   "product": "C=P.CC(C)C=O",
   "barrier": 89.5,
   "error": 2.1
  }
 ]
}

{
 "reactant": "CC(=S)OC(C)(C)C(O)CF",
 "reactions_kcal_mol": [
  {
   "product": "CC1(C)O[C@@](C)(S)O[C@H]1CF",
   "barrier": 35.7,
   "error": 0.8
  },
  {
   "product": "C=C(C)C(O)CF.CC(=O)S",
   "barrier": 37.8,
   "error": 0.8
  },
  {
   "product": "CC(=O)S.CC(C)=C(O)CF",
   "barrier": 38.5,
   "error": 0.8
  },
  {
   "product": "C=C(C)C(O)CF.CC(O)=S",
   "barrier": 46.0,
   "error": 0.8
  },
  {
   "product": "C=C(S)OC(C)(C)C(O)CF",
   "barrier": 64.5,
   "error": 0.8,
   "type": "[1,3] hydrogen shift"
  },
  {
   "product": "CC1(C)O[C@@](C)(S)[C@H](F)[C@@H]1O",
   "barrier": 74.4,
   "error": 0.8
  },
  {
   "product": "C=C=S.CC(C)(O)C(O)CF",
   "barrier": 76.6,
   "error": 0.8
  },
  {
   "product": "CC(=S)OC(C)(C)/C=C/F.O",
   "barrier": 82.2,
   "error": 0.8,
   "type": "loss of water"
  },
  {
   "product": "CC(=S)OC(C)C.O=CCF",
   "barrier": 95.9,
   "error": 0.8
  }
 ]
}

{
 "reactant": "C/C=C/[C@@H]1[C@@H](N)N1C",
 "reactions_kcal_mol": [
  {
   "product": "C=NC(N)/C=C\\CC",
   "barrier": 29.8,
   "error": 0.6
  },
  {
   "product": "C/C=C/[CH-]/[N+](C)=C\\N",
   "barrier": 43.5,
   "error": 0.6,
   "type": "ring opening"
  },
  {
   "product": "C/C=C/C(C=N)NC",
   "barrier": 48.1,
   "error": 0.6
  },
  {
   "product": "CC/C=C\\C(N)=N\\C",
   "barrier": 53.5,
   "error": 0.6
  }
 ]
}